[4+2] cycloaddition, calculated barrier and reaction energy (electronic energies, gas phase; relative to separate molecules; machine-learned potential)

barrier, reaction energy in kJ/mol
CC/C=C\N=N.O/C=C/C1=CC1 → CC[C@H]1C=NN[C@@H]2C[C@@]21/C=C/O: 122 ± 4, -260 ± 4
C#CC#C.CC=C=C=CC → C#CC1=C[C@H](C)C#C[C@H]1C: 115 ± 2, -126 ± 2
C/C(C=S)=C\O.FC#CCl → CC1=CSC(Cl)=C(F)C1O: 67 ± 3, -313 ± 3
N#CN=C=CN.NC1=C(Cl)C1N → N/C=C1/N=C=N[C@]2(Cl)[C@H](N)[C@]12N: 50 ± 4, -156 ± 4
C/C(C=S)=C\O.FC#CCl → CC1=CSC(F)=C(Cl)C1O: 52 ± 3, -313 ± 3
C=C(O)/C=N/C.CB1CC=CC1 → CB1C[C@H]2CC(O)=CN(C)[C@H]2C1: 135 ± 4, -114 ± 4